Calculated reactions, lowest barriers found (gas phase, electronic energies; relative to separate molecules; products apart, ions in contact; closed-shell steps only)

From C/N=c1/sonc1S

| product | barrier (kJ/mol) | reaction energy (kJ/mol) |
|---|---|---|
| C/N=c1/so[nH]c1=S | 157 ± 2 | 28 ± 2 |
| CN1S/C1=C(/S)N=O | 190 ± 2 | 147 ± 2 |

From COC1CN(CO)CN1

| product | barrier (kJ/mol) | reaction energy (kJ/mol) |
|---|---|---|
| C=O.COC1CNCN1 | 176 ± 3 | 71 ± 3 |
| CO.OCN1CC=NC1 | 184 ± 3 | 53 ± 3 |
| C=NC(CNCO)OC | 251 ± 3 | 39 ± 3 |
| CNCN(CO)CC=O | 308 ± 3 | 10 ± 3 |

From CC(=S)/C(C)=N/O

| product | barrier (kJ/mol) | reaction energy (kJ/mol) |
|---|---|---|
| CC(=S)/C(C)=[NH+]/[O-] | 231 ± 2 | 24 ± 2 |
| C=C([N-]O)C(C)=[SH+] | 254 ± 9 | 231 ± 9 |
| C/C(S)=C(/C)N=O | 298 ± 2 | 64 ± 2 |
| CC#N.CC#[S+].[OH-] | 314 ± 9 | 279 ± 9 |
| C.CC(=S)C#[N+][O-] | 321 ± 2 | 144 ± 2 |

From C=C(CC)CNC(C)S

| product | barrier (kJ/mol) | reaction energy (kJ/mol) |
|---|---|---|
| C=C(CC)C[NH2+]C(C)[S-] | 120 ± 3 | 74 ± 3 |
| CC[C@]1(C)CN[C@H](C)S1 | 216 ± 3 | -88 ± 3 |

From C=C/C=C/F.C=C1NC1=C=O

| product | barrier (kJ/mol) | reaction energy (kJ/mol) |
|---|---|---|
| O=C1CC(/C=C/F)CC2=C1N2 | 97 ± 3 | -86 ± 3 |

From O=C1OC([O-])=C(Cl)C1O

| product | barrier (kJ/mol) | reaction energy (kJ/mol) |
|---|---|---|
| O.O=C1OC([O-])=C=C1Cl | 140 ± 3 | 54 ± 3 |

From N=c1cc[nH]s1

| product | barrier (kJ/mol) | reaction energy (kJ/mol) |
|---|---|---|
| N#C/C=C\NS | 154 ± 2 | 19 ± 2 |
| N=C/C=C1/NS1 | 182 ± 2 | 155 ± 2 |
| N=CC1SC1=N | 230 ± 9 | 76 ± 2 |
| [NH-]c1ccn[sH+]1 | 249 ± 2 | 147 ± 2 |
| [NH-]C1=CCN=[S+]1 | 250 ± 2 | 199 ± 9 |
| NC1=C=CNS1 | 289 ± 2 | 145 ± 2 |
| N=C=C/C=N\S | 308 ± 2 | 116 ± 2 |

From CC1=NCCC(CP)=C1N

| product | barrier (kJ/mol) | reaction energy (kJ/mol) |
|---|---|---|
| CC1=C(N)C(CP)CC=N1 | 200 ± 3 | 15 ± 3 |
| CC1=C(N)C(CP)=CCN1 | 217 ± 3 | 34 ± 3 |
| CC1=C(N)/C(=C/P)CCN1 | 303 ± 3 | 20 ± 3 |